Computed reactions, easiest found (gas phase, electronic energies; products apart, ions in contact; closed-shell steps only; machine-learned potential)

O=C(O)CNC1CO1
1. O=C(O)C/N=C/CO; ΔE = -0.61 ± 0.02 eV, barrier 1.52 ± 0.02 eV
2. O=CCNCC(=O)O; ΔE = -0.72 ± 0.02 eV, barrier 1.68 ± 0.02 eV
3. O=C[C@H]1NC[C@H](O)O1; ΔE = -0.12 ± 0.02 eV, barrier 2.58 ± 0.03 eV
4. CC(=O)NCC(=O)O; ΔE = -1.95 ± 0.02 eV, barrier 2.78 ± 0.09 eV
5. OC1(O)CN1C1CO1; ΔE = 1.62 ± 0.02 eV, barrier 2.96 ± 0.02 eV
6. O=C(O)CN/C=C/O; ΔE = -0.36 ± 0.02 eV, barrier 3.05 ± 0.02 eV
7. OC(O)=CNC1CO1; ΔE = 0.94 ± 0.02 eV, barrier 3.24 ± 0.02 eV
8. CNC1CO1.O=C=O; ΔE = -0.20 ± 0.02 eV, barrier 3.46 ± 0.02 eV
9. O.O=C=CNC1CO1; ΔE = 1.95 ± 0.02 eV, barrier 3.57 ± 0.02 eV

N#CNCC(=O)O
1. N=C1NCC(=O)O1; ΔE = -0.36 ± 0.02 eV, barrier 2.13 ± 0.02 eV
2. N=C=NCC(=O)O; ΔE = 0.16 ± 0.02 eV, barrier 2.24 ± 0.02 eV
3. N#CN1CC1(O)O; ΔE = 1.65 ± 0.02 eV, barrier 2.34 ± 0.02 eV
4. C=NC#N.O.[C-]#[O+]; ΔE = 1.61 ± 0.02 eV, barrier 2.73 ± 0.02 eV
5. N#CNC=C(O)O; ΔE = 1.07 ± 0.02 eV, barrier 3.20 ± 0.02 eV
6. [NH+]#CN/C=C(\[O-])O; ΔE = 2.00 ± 0.02 eV, barrier 3.39 ± 0.02 eV
7. CNC#N.O=C=O; ΔE = -0.24 ± 0.02 eV, barrier 3.45 ± 0.02 eV
8. C=C(O)ON=C=N; ΔE = 3.27 ± 0.02 eV, barrier 3.63 ± 0.02 eV

O=C(O)CNB(O)O
1. O=C1C[NH2+][B-](O)(O)O1; ΔE = -0.13 ± 0.02 eV, barrier 1.46 ± 0.02 eV
2. O.O=C1CNB(O)O1; ΔE = 0.48 ± 0.02 eV, barrier 1.96 ± 0.02 eV
3. OB1NCC(O)(O)O1; ΔE = 0.47 ± 0.02 eV, barrier 2.08 ± 0.02 eV
4. OB(O)N1CC1(O)O; ΔE = 1.79 ± 0.02 eV, barrier 2.85 ± 0.02 eV
5. C=NB(O)O.O.[C-]#[O+]; ΔE = 1.98 ± 0.02 eV, barrier 3.16 ± 0.02 eV
6. OB(O)NC=C(O)O; ΔE = 1.10 ± 0.02 eV, barrier 3.28 ± 0.02 eV
7. CNB(O)O.O=C=O; ΔE = -0.17 ± 0.02 eV, barrier 3.35 ± 0.02 eV
8. O.O=C=CNB(O)O; ΔE = 1.92 ± 0.02 eV, barrier 3.51 ± 0.02 eV

O=C(O)CNc1ccc(F)cc1
1. OC1(O)CN=C2C=CC(F)=CC21; ΔE = 1.34 ± 0.04 eV, barrier 2.89 ± 0.04 eV
2. C=Nc1ccc(F)cc1.O.[C-]#[O+]; ΔE = 1.60 ± 0.04 eV, barrier 3.08 ± 0.04 eV
3. C=C(O)OC1C=C(F)C=CC1=N; ΔE = 2.34 ± 0.04 eV, barrier 3.17 ± 0.04 eV
4. CNc1ccc(F)cc1.O=C=O; ΔE = -0.18 ± 0.04 eV, barrier 3.39 ± 0.04 eV
5. O.O=C=CNc1ccc(F)cc1; ΔE = 1.85 ± 0.04 eV, barrier 3.44 ± 0.04 eV
6. O=C(O)C/N=C1\C=CC(F)=CC1; ΔE = 1.22 ± 0.04 eV, barrier 3.53 ± 0.04 eV
7. O=C1CN[C@H]2C=CC(F)=C[C@@H]2O1; ΔE = 1.51 ± 0.04 eV, barrier 3.63 ± 0.04 eV
8. C=Nc1ccc(F)cc1.O=CO; ΔE = 1.21 ± 0.04 eV, barrier 4.38 ± 0.09 eV

O=C(O)CNCl
1. C=N.Cl.O=C=O; ΔE = -0.62 ± 0.02 eV, barrier 2.28 ± 0.02 eV
2. Cl.N=CC(=O)O; ΔE = -0.46 ± 0.02 eV, barrier 2.49 ± 0.02 eV
3. OC1(O)CN1Cl; ΔE = 1.56 ± 0.02 eV, barrier 2.68 ± 0.02 eV
4. C=NCl.O.[C-]#[O+]; ΔE = 1.32 ± 0.02 eV, barrier 2.90 ± 0.02 eV
5. OC(O)=CNCl; ΔE = 0.89 ± 0.02 eV, barrier 3.17 ± 0.02 eV
6. CNCl.O=C=O; ΔE = -0.22 ± 0.02 eV, barrier 3.49 ± 0.02 eV
7. O.O=C=CNCl; ΔE = 1.81 ± 0.02 eV, barrier 3.78 ± 0.02 eV

O=C(O)CNS
1. OC1(O)CNS1; ΔE = 1.14 ± 0.02 eV, barrier 2.16 ± 0.02 eV
2. C=[NH+][S-].O=CO; ΔE = 1.31 ± 0.02 eV, barrier 2.37 ± 0.02 eV
3. O.O=C1CNS1; ΔE = 1.09 ± 0.02 eV, barrier 2.46 ± 0.02 eV
4. OC1(O)CN1S; ΔE = 1.64 ± 0.02 eV, barrier 2.85 ± 0.02 eV
5. N=CC(=O)O.S; ΔE = 0.34 ± 0.02 eV, barrier 3.01 ± 0.09 eV
6. C=NS.O.[C-]#[O+]; ΔE = 1.47 ± 0.02 eV, barrier 3.11 ± 0.02 eV
7. OC(O)=CNS; ΔE = 1.03 ± 0.02 eV, barrier 3.31 ± 0.02 eV
8. CNS.O=C=O; ΔE = -0.16 ± 0.02 eV, barrier 3.54 ± 0.02 eV

O=C(O)CNc1ccco1
1. O=C1CNC2(CC=CO2)O1; ΔE = 0.09 ± 0.03 eV, barrier 1.73 ± 0.03 eV
2. [O-]/C(O)=C\[NH+]=C1/CC=CO1; ΔE = 1.20 ± 0.03 eV, barrier 2.19 ± 0.03 eV
3. OC1(O)CN1c1ccco1; ΔE = 1.60 ± 0.03 eV, barrier 2.65 ± 0.03 eV
4. C=Nc1ccco1.O.[C-]#[O+]; ΔE = 1.40 ± 0.03 eV, barrier 2.93 ± 0.03 eV
5. OC1(O)CN=C2OC=CC21; ΔE = 0.89 ± 0.03 eV, barrier 3.22 ± 0.09 eV
6. O=C(O)C/N=C1/CC=CO1; ΔE = 0.16 ± 0.03 eV, barrier 3.39 ± 0.03 eV
7. CNc1ccco1.O=C=O; ΔE = -0.25 ± 0.03 eV, barrier 3.47 ± 0.03 eV
8. O=C(O)CN=C=C/C=C\O; ΔE = 1.25 ± 0.03 eV, barrier 3.49 ± 0.03 eV
9. O.O=C=CNc1ccco1; ΔE = 2.02 ± 0.03 eV, barrier 3.63 ± 0.03 eV
10. O=C(O)C/N=C1\C=CCO1; ΔE = 0.20 ± 0.03 eV, barrier 4.12 ± 0.03 eV

O=C(O)CNCF
1. C=NCC(=O)O.F; ΔE = 0.69 ± 0.02 eV, barrier 2.09 ± 0.02 eV
2. OC1(O)CN1CF; ΔE = 1.70 ± 0.02 eV, barrier 2.97 ± 0.02 eV
3. OC(O)=CNCF; ΔE = 1.17 ± 0.02 eV, barrier 3.20 ± 0.02 eV
4. C=C(O)O.N=CF; ΔE = 1.56 ± 0.02 eV, barrier 3.37 ± 0.02 eV
5. CNCF.O=C=O; ΔE = -0.21 ± 0.02 eV, barrier 3.37 ± 0.02 eV
6. C=NCF.O.[C-]#[O+]; ΔE = 1.58 ± 0.02 eV, barrier 3.38 ± 0.02 eV
7. O.O=C=CNCF; ΔE = 1.81 ± 0.02 eV, barrier 3.67 ± 0.02 eV
8. O.O=C1CNC1F; ΔE = 1.76 ± 0.02 eV, barrier 4.18 ± 0.02 eV
9. C=N.O=C(O)CF; ΔE = 1.20 ± 0.02 eV, barrier 4.28 ± 0.02 eV

O=C(O)CNCC(=O)O
1. O=C1CNCC(O)(O)O1; ΔE = 0.50 ± 0.03 eV, barrier 2.38 ± 0.03 eV
2. OC1=CNCC(O)(O)O1; ΔE = 1.28 ± 0.03 eV, barrier 2.48 ± 0.03 eV
3. O=CC(O)NCC(=O)O; ΔE = 0.94 ± 0.03 eV, barrier 2.67 ± 0.03 eV
4. C=C(O)O.N=CC(=O)O; ΔE = 1.72 ± 0.03 eV, barrier 2.75 ± 0.03 eV
5. O=C(O)CNC=C(O)O; ΔE = 0.89 ± 0.03 eV, barrier 3.01 ± 0.03 eV
6. O.O=C(O)CN1CC1=O; ΔE = 2.14 ± 0.03 eV, barrier 3.35 ± 0.03 eV
7. CNCC(=O)O.O=C=O; ΔE = -0.21 ± 0.03 eV, barrier 3.51 ± 0.03 eV
8. O.O=C=CNCC(=O)O; ΔE = 1.88 ± 0.03 eV, barrier 3.54 ± 0.03 eV

NCNCC(=O)O
1. O.O=C1CNCN1; ΔE = 0.22 ± 0.02 eV, barrier 1.88 ± 0.02 eV
2. OC1(O)CNCN1; ΔE = 0.38 ± 0.02 eV, barrier 1.95 ± 0.02 eV
3. C=NCC(=O)O.N; ΔE = 0.64 ± 0.02 eV, barrier 2.29 ± 0.02 eV
4. C=N.NCC(=O)O; ΔE = 0.82 ± 0.02 eV, barrier 2.65 ± 0.02 eV
5. CNCN.O=C=O; ΔE = -0.13 ± 0.02 eV, barrier 3.28 ± 0.02 eV
6. NCNC=C(O)O; ΔE = 1.04 ± 0.02 eV, barrier 3.32 ± 0.02 eV
7. NCNCO.[C-]#[O+]; ΔE = 0.96 ± 0.02 eV, barrier 3.39 ± 0.02 eV

NNCC(=O)O
1. NNC=C(O)O; ΔE = 1.08 ± 0.02 eV, barrier 2.26 ± 0.02 eV
2. C=C(O)O.N=N; ΔE = 1.84 ± 0.02 eV, barrier 2.39 ± 0.02 eV
3. N.N=CC(=O)O; ΔE = -0.35 ± 0.02 eV, barrier 2.44 ± 0.02 eV
4. O.O=C1CNN1; ΔE = 1.14 ± 0.02 eV, barrier 2.74 ± 0.02 eV
5. C=N.NC(=O)O; ΔE = -0.54 ± 0.02 eV, barrier 3.00 ± 0.02 eV
6. NN1CC1(O)O; ΔE = 1.52 ± 0.02 eV, barrier 3.07 ± 0.02 eV
7. C=NN.O.[C-]#[O+]; ΔE = 1.27 ± 0.02 eV, barrier 3.31 ± 0.02 eV
8. CNN.O=C=O; ΔE = -0.11 ± 0.02 eV, barrier 3.51 ± 0.02 eV

CONCC(=O)O
1. CO.N=CC(=O)O; ΔE = -0.78 ± 0.02 eV, barrier 2.26 ± 0.02 eV
2. C=N.COC(=O)O; ΔE = -0.98 ± 0.02 eV, barrier 2.67 ± 0.02 eV
3. C=O.NCC(=O)O; ΔE = -0.98 ± 0.02 eV, barrier 2.68 ± 0.09 eV
4. C[O-].[NH2+]=CC(=O)O; ΔE = 1.08 ± 0.02 eV, barrier 2.97 ± 0.02 eV
5. C=NOC.O.[C-]#[O+]; ΔE = 1.12 ± 0.02 eV, barrier 3.07 ± 0.02 eV
6. CNOC.O=C=O; ΔE = -0.20 ± 0.02 eV, barrier 3.51 ± 0.02 eV
7. O.O=C1CNOC1; ΔE = 0.73 ± 0.02 eV, barrier 3.73 ± 0.02 eV
8. OC1(O)CNOC1; ΔE = 0.36 ± 0.02 eV, barrier 3.75 ± 0.02 eV
9. COCNC(=O)O; ΔE = -1.95 ± 0.02 eV, barrier 3.79 ± 0.03 eV